Easiest reactions found, calculated (gas phase, electronic energies; reactants and products apart; closed-shell steps only; machine-learned potential)

{"reactant": "CN1C(=S)C1C(F)=C=C(N)Cl", "reactions_kcal_mol": [{"product": "C/N=C1C=C(F)/C(=C(/N)Cl)S/1", "reaction_energy": -61.8, "barrier": 21.0, "error": 0.8, "type": "[3,3] sigmatropic shift"}, {"product": "C=NC(=S)/C=C(F)\\C=C(\\N)Cl", "reaction_energy": -41.1, "barrier": 24.2, "error": 0.8}, {"product": "CN1C(=S)C1C#CC(=N)Cl.F", "reaction_energy": 6.1, "barrier": 30.2, "error": 0.8, "type": "loss of hydrogen fluoride"}, {"product": "C=NC(=S)/C=C(F)/C=C(/N)Cl", "reaction_energy": -39.6, "barrier": 40.0, "error": 0.8}, {"product": "CN1C(=S)C1C(F)=C=C=N.Cl", "reaction_energy": 17.1, "barrier": 41.5, "error": 0.8, "type": "loss of hydrogen chloride"}, {"product": "CN1C(=S)C1/C(F)=C\\C(=N)Cl", "reaction_energy": -20.8, "barrier": 46.9, "error": 0.8, "type": "[1,3] hydrogen shift"}]}


{"reactant": "C=NC1(N)C=C1.FP1OC1(F)Br", "reactions_kcal_mol": [{"product": "Br.C=NC1(NP(F)C(=O)F)C=C1", "reaction_energy": -28.7, "barrier": -6.5, "error": 0.9}]}


{"reactant": "N=CC(O)F", "reactions_kcal_mol": [{"product": "N[C@H]1O[C@@H]1F", "reaction_energy": 14.8, "barrier": 38.3, "error": 0.3}, {"product": "F.N=CC=O", "reaction_energy": 12.0, "barrier": 49.2, "error": 0.4, "type": "loss of hydrogen fluoride"}, {"product": "O[C@H]1N[C@@H]1F", "reaction_energy": 21.1, "barrier": 66.7, "error": 0.3}, {"product": "F.OC1C=N1", "reaction_energy": 40.5, "barrier": 68.0, "error": 0.3, "type": "loss of hydrogen fluoride"}, {"product": "N[C@H]1O[C@H]1F", "reaction_energy": 14.2, "barrier": 71.9, "error": 0.4}, {"product": "F.N=C=CO", "reaction_energy": 34.1, "barrier": 80.1, "error": 0.4, "type": "loss of hydrogen fluoride"}, {"product": "O/C=C/NF", "reaction_energy": 56.1, "barrier": 80.6, "error": 0.4, "type": "[1,3] shift of a group"}, {"product": "N=CC(=O)F.[H][H]", "reaction_energy": 19.1, "barrier": 90.8, "error": 0.3, "type": "loss of hydrogen"}]}


{"reactant": "C/C(C#N)=C1\\CC1S", "reactions_kcal_mol": [{"product": "C=C(C=S)C(C)C#N", "reaction_energy": -19.3, "barrier": 35.5, "error": 2.1}, {"product": "C=C(C#N)/C(C)=C\\S", "reaction_energy": -16.7, "barrier": 49.7, "error": 2.1}, {"product": "CC(=C=N)[C@]12C[C@H]1S2", "reaction_energy": 31.1, "barrier": 53.5, "error": 0.6}, {"product": "C=C1C(C)=C=NC1S", "reaction_energy": 45.0, "barrier": 57.3, "error": 2.1, "type": "[1,5] shift of a group"}, {"product": "CC(=C=N)C1=C(S)C1", "reaction_energy": 34.9, "barrier": 72.9, "error": 0.6, "type": "[1,5] hydrogen shift"}]}


{"reactant": "CSC1(CO)CN=N1", "reactions_kcal_mol": [{"product": "C=N/N=C(\\CO)SC", "reaction_energy": -15.2, "barrier": 35.5, "error": 0.6, "type": "ring opening"}, {"product": "C=C(CO)SC.N#N", "reaction_energy": -56.9, "barrier": 37.9, "error": 2.1, "type": "retro-[2+2] cycloaddition"}, {"product": "C=N/N=C(/CO)SC", "reaction_energy": -11.9, "barrier": 41.7, "error": 0.6, "type": "ring opening"}, {"product": "C=S.OCC1=NNC1", "reaction_energy": 29.1, "barrier": 43.1, "error": 0.6}, {"product": "C=O.CSC1=NNC1", "reaction_energy": 19.0, "barrier": 44.3, "error": 0.6, "type": "loss of formaldehyde"}]}


{"reactant": "C[C@H]1C=N[C@H](CO)CO1", "reactions_kcal_mol": [{"product": "C=O.CC1CN=CCO1", "reaction_energy": 22.3, "barrier": 56.2, "error": 0.7, "type": "loss of formaldehyde"}, {"product": "CC(C=N)OC/C=C\\O", "reaction_energy": 10.9, "barrier": 71.6, "error": 0.7}, {"product": "C=C/C=N\\C(CO)CO", "reaction_energy": 13.6, "barrier": 71.9, "error": 0.6}, {"product": "C=C(CO)/N=C\\C(C)O", "reaction_energy": 14.0, "barrier": 77.5, "error": 0.6}, {"product": "CC1=CN=CCO1.CO", "reaction_energy": 22.3, "barrier": 77.8, "error": 0.7, "type": "loss of methanol"}, {"product": "C.OCC1=NC=COC1", "reaction_energy": 15.8, "barrier": 80.0, "error": 0.6, "type": "loss of methane"}]}


{"reactant": "CSC(C)(O)/C(C)=C\\O", "reactions_kcal_mol": [{"product": "CC(=O)/C(C)=C\\O.CS", "reaction_energy": 0.1, "barrier": 45.7, "error": 0.7, "type": "loss of methanethiol"}, {"product": "C.CSC(=O)/C(C)=C\\O", "reaction_energy": -9.1, "barrier": 85.4, "error": 0.6, "type": "loss of methane"}]}


{"reactant": "C=C(OC=O)C(O)=S", "reactions_kcal_mol": [{"product": "C=C(OC=O)C(=O)S", "reaction_energy": -1.3, "barrier": 29.9, "error": 0.6, "type": "[1,3] hydrogen shift"}, {"product": "C=C1OC(O)OC1=S", "reaction_energy": 1.4, "barrier": 42.9, "error": 0.6}, {"product": "C=C1OC(O)SC1=O", "reaction_energy": -2.7, "barrier": 45.2, "error": 0.6}, {"product": "O=CCC(=O)C(O)=S", "reaction_energy": -0.6, "barrier": 52.7, "error": 0.6, "type": "[1,3] shift of a group"}, {"product": "C=C(O)C(=S)OC=O", "reaction_energy": 5.0, "barrier": 56.8, "error": 0.6}, {"product": "OC1=C2COC(O2)S1", "reaction_energy": 55.1, "barrier": 57.7, "error": 0.6}, {"product": "C#CC(O)=S.O=CO", "reaction_energy": 29.7, "barrier": 59.6, "error": 0.6, "type": "loss of formic acid"}]}


{"reactant": "C=C(C)C(C)(C)C(C)CS", "reactions_kcal_mol": [{"product": "CC1CSC(C)(C)C1(C)C", "reaction_energy": -22.5, "barrier": 47.8, "error": 0.7}, {"product": "C/C=C\\S.CC(C)=C(C)C", "reaction_energy": 18.7, "barrier": 56.4, "error": 0.7}, {"product": "C.C#CC(C)(C)C(C)CS", "reaction_energy": 30.5, "barrier": 121.3, "error": 0.7, "type": "loss of methane"}]}


{"reactant": "CC1=C[C@]2(CN1)C[C@]2(O)Cl", "reactions_kcal_mol": [{"product": "CC1=CC2(CN1)CC2=O.Cl", "reaction_energy": 21.5, "barrier": 44.6, "error": 0.7, "type": "loss of hydrogen chloride"}, {"product": "CC1=NCC(CC(O)Cl)=C1", "reaction_energy": -21.2, "barrier": 62.0, "error": 0.7}, {"product": "CC1=CC(C)(C(=O)Cl)CN1", "reaction_energy": -28.8, "barrier": 68.0, "error": 0.7}, {"product": "C=C1C=C(CC(O)Cl)CN1", "reaction_energy": -12.6, "barrier": 78.1, "error": 0.7}]}


{"reactant": "C=NOC=C=C(C)N", "reactions_kcal_mol": [{"product": "C#N.C/C(N)=C\\C=O", "reaction_energy": -56.3, "barrier": 26.3, "error": 0.7, "type": "loss of hydrogen cyanide"}, {"product": "C=N/C(C=O)=C(/C)N", "reaction_energy": -63.3, "barrier": 34.0, "error": 2.1, "type": "[1,3] shift of a group"}, {"product": "C#CC(C)(N)CN=O", "reaction_energy": 9.9, "barrier": 41.0, "error": 0.6, "type": "[3,3] sigmatropic shift"}, {"product": "C#CC(C)=N.C=NO", "reaction_energy": 12.3, "barrier": 45.7, "error": 0.6}, {"product": "C=C(N)C1=CONC1", "reaction_energy": -24.2, "barrier": 52.9, "error": 0.6}]}


{"reactant": "C[C@H](C=O)[C@@]1(C)CS1", "reactions_kcal_mol": [{"product": "C/C(C=O)=C(\\C)CS", "reaction_energy": 1.3, "barrier": 53.5, "error": 0.6}, {"product": "C/C(=C\\S)C(C)C=O", "reaction_energy": 2.8, "barrier": 55.8, "error": 2.1}, {"product": "C=C(CS)C(C)C=O", "reaction_energy": 5.3, "barrier": 58.2, "error": 0.6}, {"product": "CC(=S)CC(C)C=O", "reaction_energy": -0.8, "barrier": 70.6, "error": 2.1}, {"product": "C/C=C/O.CC1=CS1", "reaction_energy": 62.7, "barrier": 77.7, "error": 0.6}]}